Calculated barriers for different R in [R]C=CC1CC1 (gas phase, no zero-point energy; closed-shell steps only; lowest routes found)

R = methoxy: CO/C=C/C1CC1 → C/C=C/C=C/OC

barrier, kcal/mol
CN(C)/C=C/C1CC1 → C/C=C/C=C/N(C)C: 61 ± 2
FC(F)(F)O/C=C/C1CC1 → C/C=C/C=C/OC(F)(F)F: 61 ± 2
C(=C\C1CC1)/C1CC1 → C/C=C/C=C/C1CC1: 62 ± 2
CP(C)/C=C/C1CC1 → C/C=C/C=C/P(C)C: 62 ± 2
ClC/C=C/C1CC1 → C/C=C/C=C/CCl: 63 ± 2
FC/C=C/C1CC1 → C/C=C/C=C/CF: 63 ± 1
CO/C=C/C1CC1 → C/C=C/C=C/OC: 64 ± 1